Loss of hydrogen fluoride, calculated (gas phase, electronic energies; products apart; closed-shell steps only; ±0.6 kcal/mol)

(reaction energy; kcal/mol)
CC(=O)/C(O)=C(/F)S>>CC(=O)C(O)=C=S.F  +12
CNOC(=O)C(F)(F)S>>CNOC(=O)C(F)=S.F  +11
C[C@H](S)[C@@H](O)C#CC[C@H](N)F>>C[C@H](S)[C@@H](O)C#C/C=C/N.F  +16
C[C@H]1CC[C@@]1(C)C(C)(C)F>>C=C(C)[C@]1(C)CC[C@@H]1C.F  +16
CC/C(O)=C(/F)PC>>CCC(O)=C=PC.F  +21
C=C(CC(C)(C)F)SC>>C=C(C=C(C)C)SC.F  +15
CC(F)C1=C(S)CC1>>C/C=C1/CC=C1S.F  +15
C=CC(F)(Br)C(=C)C=N>>C=C=C(Br)C(=C)C=N.F  +24
C=C(C=O)/C(N)=C(/C)F>>C=C=C(N)C(=C)C=O.F  +27
COC(=O)C(=N)F>>F.N=C1COC1=O  +18